Lowest calculated barriers found (gas phase, no zero-point energy; relative to separate molecules; products apart, ions in contact; closed-shell steps only)

Reactant: CC1(F)C=C1N.COC1=CSN1C=O
Product: CO[C@]12[CH-][S+]1N2[C@@H](O)[C@H]1C(=N)[C@@]1(C)F
Barrier: 30 ± 1 kcal/mol
Reaction energy: -9 ± 1 kcal/mol

Reactant: CC1(F)C=C1N.COC1=CSN1C=O
Product: CO[C@]1([C@@H]2C(=N)[C@@]2(C)F)CSN1C=O
Barrier: 40 ± 1 kcal/mol
Reaction energy: -29 ± 1 kcal/mol

---

Reactant: CC(N)([O-])C(F)F
Product: CC(=N)C([O-])F.F
Barrier: 25 ± 1 kcal/mol
Reaction energy: -24 ± 1 kcal/mol

Reactant: CC(N)([O-])C(F)F
Product: CC(=N)[O-].FCF
Barrier: 28 ± 1 kcal/mol
Reaction energy: -9 ± 1 kcal/mol

Reactant: CC(N)([O-])C(F)F
Product: C[C@]([O-])(F)[C@@H](N)F
Barrier: 38 ± 1 kcal/mol
Reaction energy: -17 ± 1 kcal/mol

Reactant: CC(N)([O-])C(F)F
Product: CC(N)(O)[C-](F)F
Barrier: 39 ± 1 kcal/mol
Reaction energy: 24 ± 1 kcal/mol

Reactant: CC(N)([O-])C(F)F
Product: [CH2-]C(N)(O)C(F)F
Barrier: 44 ± 1 kcal/mol
Reaction energy: 30 ± 1 kcal/mol

---

Reactant: C=C=C=C(N)N.CC/N=C(\C)S
Product: CCN1C(N)(N)C#CCC1(C)S
Barrier: 30 ± 1 kcal/mol
Reaction energy: 17 ± 1 kcal/mol

Reactant: C=C=C=C(N)N.CC/N=C(\C)S
Product: C=C(S)NCC.CC#CC(=N)N
Barrier: 32 ± 1 kcal/mol
Reaction energy: -12 ± 1 kcal/mol

---

Reactant: CN1CSC(C)(CF)C1
Product: C=C(CF)CN(C)CS
Barrier: 75 ± 1 kcal/mol
Reaction energy: 20 ± 1 kcal/mol

Reactant: CN1CSC(C)(CF)C1
Product: C/C(=C/N(C)CS)CF
Barrier: 75 ± 1 kcal/mol
Reaction energy: 16 ± 1 kcal/mol

Reactant: CN1CSC(C)(CF)C1
Product: CN1CCC(S)(CF)C1
Barrier: 94 ± 1 kcal/mol
Reaction energy: 1 ± 1 kcal/mol

---

Reactant: N=C(N)OC1(O)OCC1=S
Product: N=C(N)OC(=O)C(=S)CO
Barrier: 37 ± 1 kcal/mol
Reaction energy: -17 ± 1 kcal/mol

Reactant: N=C(N)OC1(O)OCC1=S
Product: N=C(N)O.O=C1OCC1=S
Barrier: 41 ± 1 kcal/mol
Reaction energy: -1 ± 1 kcal/mol

Reactant: N=C(N)OC1(O)OCC1=S
Product: N=C=N.OC1(O)OCC1=S
Barrier: 51 ± 1 kcal/mol
Reaction energy: 23 ± 1 kcal/mol

Reactant: N=C(N)OC1(O)OCC1=S
Product: N=C1N[C@]2(S)CO[C@]2(O)O1
Barrier: 52 ± 1 kcal/mol
Reaction energy: -11 ± 1 kcal/mol

Reactant: N=C(N)OC1(O)OCC1=S
Product: C=C=S.N=C(N)OC(=O)O
Barrier: 64 ± 1 kcal/mol
Reaction energy: -9 ± 1 kcal/mol

Reactant: N=C(N)OC1(O)OCC1=S
Product: N=C(N)OC(=O)OCC=S
Barrier: 64 ± 1 kcal/mol
Reaction energy: -21 ± 1 kcal/mol

---

Reactant: C=C/C(N)=C(/P)CC
Product: C/C=C(P)/C(N)=C\C
Barrier: 41 ± 1 kcal/mol
Reaction energy: 2 ± 1 kcal/mol

Reactant: C=C/C(N)=C(/P)CC
Product: CCC1(P)CC=C1N
Barrier: 46 ± 1 kcal/mol
Reaction energy: 8 ± 1 kcal/mol

Reactant: C=C/C(N)=C(/P)CC
Product: CC[C@]1(P)C(=N)[C@H]1C
Barrier: 67 ± 2 kcal/mol
Reaction energy: 19 ± 1 kcal/mol

---

Reactant: CC[C@]1(N)C[C@@H](C)C(=N)O1
Product: CCC(=N)CC(C)C(N)=O
Barrier: 35 ± 1 kcal/mol
Reaction energy: -4 ± 1 kcal/mol

Reactant: CC[C@]1(N)C[C@@H](C)C(=N)O1
Product: CCC(=O)CC(C)C(=N)N
Barrier: 57 ± 1 kcal/mol
Reaction energy: 3 ± 1 kcal/mol

Reactant: CC[C@]1(N)C[C@@H](C)C(=N)O1
Product: CC[C@@](N)(O)C[C@@H](C)C#N
Barrier: 71 ± 1 kcal/mol
Reaction energy: 7 ± 1 kcal/mol

Reactant: CC[C@]1(N)C[C@@H](C)C(=N)O1
Product: CCC1=CC(C)C(=N)O1.N
Barrier: 75 ± 1 kcal/mol
Reaction energy: 20 ± 1 kcal/mol

---

Reactant: C=C(Br)CCNO
Product: C=C(C)Br.C=NO
Barrier: 47 ± 1 kcal/mol
Reaction energy: 11 ± 1 kcal/mol

Reactant: C=C(Br)CCNO
Product: C=C(Br)CC[NH2+][O-]
Barrier: 48 ± 1 kcal/mol
Reaction energy: 20 ± 1 kcal/mol

Reactant: C=C(Br)CCNO
Product: CC1(Br)CCN1O
Barrier: 55 ± 2 kcal/mol
Reaction energy: -2 ± 1 kcal/mol

Reactant: C=C(Br)CCNO
Product: C=C(Br)CC=N.O
Barrier: 61 ± 1 kcal/mol
Reaction energy: -25 ± 1 kcal/mol

Reactant: C=C(Br)CCNO
Product: C=CC(=C)Br.NO
Barrier: 65 ± 1 kcal/mol
Reaction energy: 18 ± 1 kcal/mol

Reactant: C=C(Br)CCNO
Product: Br.C=C=CCNO
Barrier: 66 ± 1 kcal/mol
Reaction energy: 32 ± 1 kcal/mol

Reactant: C=C(Br)CCNO
Product: Br.C#CCCNO
Barrier: 68 ± 1 kcal/mol
Reaction energy: 32 ± 1 kcal/mol

---

Reactant: C=C[C@]1(OC)SCC[Si@H]1C
Product: C=C[C]SCC[SiH](C)OC
Barrier: 36 ± 1 kcal/mol
Reaction energy: 26 ± 1 kcal/mol

Reactant: C=C[C@]1(OC)SCC[Si@H]1C
Product: C/C=C1\SCC[SiH]1C.C=O
Barrier: 44 ± 1 kcal/mol
Reaction energy: 5 ± 1 kcal/mol

Reactant: C=C[C@]1(OC)SCC[Si@H]1C
Product: C=[SiH]CCS/C(=C/C)OC
Barrier: 59 ± 1 kcal/mol
Reaction energy: 41 ± 1 kcal/mol

Reactant: C=C[C@]1(OC)SCC[Si@H]1C
Product: C=C=C1SCC[SiH]1C.CO
Barrier: 66 ± 1 kcal/mol
Reaction energy: 22 ± 1 kcal/mol

Reactant: C=C[C@]1(OC)SCC[Si@H]1C
Product: C=C[Si@@H](C)[C@@](S)(C=C)OC
Barrier: 86 ± 1 kcal/mol
Reaction energy: 19 ± 1 kcal/mol

---

Reactant: CSN=C=C(CS)C(C)O
Product: C=S.C[C@H](O)[C@H](C#N)CS
Barrier: 26 ± 1 kcal/mol
Reaction energy: -4 ± 1 kcal/mol

Reactant: CSN=C=C(CS)C(C)O
Product: C=S.C[C@H](O)[C@@H](C#N)CS
Barrier: 27 ± 1 kcal/mol
Reaction energy: -6 ± 1 kcal/mol

Reactant: CSN=C=C(CS)C(C)O
Product: CS[N+]#C[C@H](C[S-])[C@@H](C)O
Barrier: 47 ± 1 kcal/mol
Reaction energy: 36 ± 2 kcal/mol

Reactant: CSN=C=C(CS)C(C)O
Product: CC=O.CSNC#CCS
Barrier: 48 ± 1 kcal/mol
Reaction energy: 33 ± 1 kcal/mol

Reactant: CSN=C=C(CS)C(C)O
Product: CS[N+]#C[C@H](C[S-])[C@H](C)O
Barrier: 49 ± 1 kcal/mol
Reaction energy: 39 ± 2 kcal/mol

Reactant: CSN=C=C(CS)C(C)O
Product: C=S.CSNC#CC(C)O
Barrier: 53 ± 1 kcal/mol
Reaction energy: 45 ± 1 kcal/mol

Reactant: CSN=C=C(CS)C(C)O
Product: CC=O.CSN=C=CCS
Barrier: 68 ± 1 kcal/mol
Reaction energy: 16 ± 1 kcal/mol

---

Reactant: CO[C@]1(O)[C@@H]2O[C@@]21C=O
Product: COC(O)=C(C=O)C=O
Barrier: 26 ± 1 kcal/mol
Reaction energy: -63 ± 1 kcal/mol

Reactant: CO[C@]1(O)[C@@H]2O[C@@]21C=O
Product: CO/C(O)=C/C(=O)C=O
Barrier: 30 ± 1 kcal/mol
Reaction energy: -76 ± 1 kcal/mol

Reactant: CO[C@]1(O)[C@@H]2O[C@@]21C=O
Product: CO.O=C[C@]12O[C@H]1C2=O
Barrier: 45 ± 1 kcal/mol
Reaction energy: 20 ± 1 kcal/mol

---

Reactant: N#CC(=O)[C@]12CN[C@H]1C2
Product: N#C/C([O-])=C1/CC=[NH+]C1
Barrier: 11 ± 1 kcal/mol
Reaction energy: -1 ± 1 kcal/mol

Reactant: N#CC(=O)[C@]12CN[C@H]1C2
Product: C=[NH+]C1C/C1=C(/[O-])C#N
Barrier: 52 ± 1 kcal/mol
Reaction energy: 38 ± 1 kcal/mol